Loss of water, calculated barrier and reaction energy (electronic energies, gas phase; products apart; closed-shell steps only; ±3 kJ/mol)

(barrier, reaction energy; kJ/mol)
- CC(O)/C(C=O)=C(\O)NN → C/C=C(/C=O)C(=O)NN.O: 78, -3
- CC(C)=C/C(=C/N)CO → C=C(C=N)C=C(C)C.O: 159, 34
- Cc1ccc(C(O)O)s1 → Cc1ccc(C=O)s1.O: 187, 21
- C/C(=N\C(C)O)SN=O → C=C(/N=C\C)SN=O.O: 234, 72
- N[C@H](O)[C@H]1CO[C@@]1(F)Cl → N/C=C1/COC1(F)Cl.O: 256, 71
- COC(F)C(=N)O → COC(F)C#N.O: 295, 63